[1,3] hydrogen shift: 9 computed examples (gas phase, no zero-point energy; closed-shell steps only)

barrier, reaction energy in kcal/mol
- CNC(S)C[SiH2]S → C[NH2+]C([S-])C[SiH2]S: 31.2 ± 0.5, 16.9 ± 0.5
- CPNC1=NC(N)CO1 → CP/N=C1/NC(N)CO1: 56.0 ± 0.6, 4.2 ± 0.6
- C=C(P)C(C)(O)O → CC(=P)C(C)(O)O: 60.7 ± 0.5, -1.5 ± 0.5
- CS(=O)([O-])=CC(=O)CC#N → C=S([O-])(O)=CC(=O)CC#N: 61.3 ± 0.7, 50.2 ± 0.7
- [BH3-][n+]1ccccc1S(C)(=O)=O → [BH3-][n+]1ccccc1S(=C)(=O)O: 63.1 ± 0.8, 41.7 ± 0.8
- COC(O)C(=O)CN → COC(O)/C(O)=C\N: 70.9 ± 0.6, 10.8 ± 0.6
- CC1CCCCC1=O → CC1=C(O)CCCC1: 73.7 ± 0.3, 9.6 ± 0.3
- FC(F)(F)OCN=C=S → FC(F)(F)O/C=N/C=S: 74.7 ± 0.6, 12.9 ± 0.6
- C[C@@H]1SCC[C@H](O)C1=O → CC1=C(O)C(O)CCS1: 78.4 ± 0.6, 10.3 ± 0.6